Easiest reactions found, calculated (electronic energies, gas phase; products apart; ±2 kJ/mol)

COC(=O)/C=C\C(=O)CC(=O)O

| product | reaction energy (kJ/mol) | barrier (kJ/mol) |
|---|---|---|
| C=C(O)/C=C\C(=O)OC.O=C=O | -15 | 120 |
| COC1=C[C@@H]2O[C@@](O)(CC2=O)O1 | 90 | 173 |
| COC(=O)CC1OC(=O)CC1=O | -48 | 245 |
| COC(=O)/C=C\C(O)=C/C(=O)O | -9 | 256 |
| COC(=O)/C=C\C(C)=O.O=C=O | -27 | 319 |
| COC1=C=CC(=O)CC(O)(O)O1 | 229 | 343 |